Substituent effects on [R]CSSCB(O)O, computed (electronic energies, gas phase; products apart; closed-shell steps only; lowest routes found; machine-learned potential, ±3 kJ/mol)

R = acetoxy: CC(=O)OCSSCB(O)O → CC(=O)OCS.OB(O)C=S

R,barrier / kJ/mol,reaction energy / kJ/mol
H,262,137
hydroxymethyl,272,113
allyl,273,137
difluoromethyl,290,132
acetoxy,290,127